Isomers by computed energy, kcal/mol (electronic energies, gas phase; best shapes found; machine-learned potential)

| isomer | energy |
|---|---|
| C=CC(=N)CN=C=S | 0.0 |
| C=C=C1CNC(=S)N1 | 1.3 ± 0.6 |
| C=C=C1CN=C(S)N1 | 15.7 ± 0.6 |
| C=C=C(N)CN=C=S | 15.8 ± 0.6 |
| C=C=C1CN=C([SH2+])[N-]1 | 79.5 ± 0.6 |

| isomer | energy |
|---|---|
| CC[C@]1(C(C)=S)CCO[C@@H]1Cl | 0.0 |
| CCC1=C(C)S[C@H](C)O[C@@H]1Cl | 0.2 ± 0.8 |
| CCC1=C(C)SCCOC1Cl | 6.1 ± 0.8 |
| CC/C(=C/Cl)C(C)SCC=O | 7.5 ± 0.8 |
| C=CO[C@H](Cl)[C@@H](CC)C(C)=S | 14.9 ± 0.8 |
| C=CO[C@H](Cl)[C@H](CC)C(C)=S | 15.6 ± 0.8 |
| C=COC(Cl)/C(CC)=C(/C)S | 21.7 ± 0.8 |
| C=C=C(CC)C(Cl)OCCS | 33.3 ± 0.8 |

| isomer | energy |
|---|---|
| CC(CF)NC=O | 0.0 |
| FC1NCCCO1 | 7.2 ± 0.5 |
| C[C@H]1CO[C@@H](F)N1 | 7.3 ± 0.5 |
| CC(F)COC=N | 14.8 ± 0.5 |
| CC(CO)/N=C/F | 18.1 ± 0.5 |
| CC(CO)/N=C\F | 19.6 ± 0.5 |
| C/C=N\C(F)OC | 26.5 ± 0.5 |
| C[C@H]1[CH-]O[C@@H](F)[NH2+]1 | 85.2 ± 0.5 |

| isomer | energy |
|---|---|
| NCC/N=C/CS | 0.0 |
| NCCN/C=C\S | 2.8 ± 0.5 |
| NCCNC1CS1 | 4.2 ± 0.5 |

| isomer | energy |
|---|---|
| CC1=CCCO1 | 0.0 |
| C=C1CCCO1 | 1.6 ± 0.3 |
| C1=CCOCC1 | 5.4 ± 0.3 |
| C=C(O)C1CC1 | 15.5 ± 0.3 |
| C=CC1CCO1 | 26.4 ± 0.3 |
| C=C=CCCO | 27.6 ± 0.3 |

| isomer | energy |
|---|---|
| C/C(Cl)=N/C(=O)CC=O | 0.0 |
| C=C(/N=C(/C)Cl)OC=O | 8.9 ± 0.6 |
| CC1(Cl)CC(OC=O)=N1 | 14.3 ± 0.6 |

| isomer | energy |
|---|---|
| CS/C=C(/C)NC=O | 0.0 |
| COC1NC(C)=CS1 | 11.9 ± 0.6 |
| CO/C=N\C(C)C=S | 27.9 ± 0.6 |
| COC/N=C(/C)C=S | 34.0 ± 0.6 |

| isomer | energy |
|---|---|
| C[C@H]1C[C@](C)(F)N(C)[C@@H]1O | 0.0 |
| CCCC(C)(F)N(C)C=O | 1.6 ± 0.7 |
| CC[C@H]([C@@H](C)F)N(C)C=O | 4.1 ± 0.7 |

| isomer | energy |
|---|---|
| C=C/C=C\C(F)(F)F | 0.0 |
| CC=C=CC(F)(F)F | 11.6 ± 0.6 |
| C/C=C1/C(F)C1(F)F | 42.2 ± 0.6 |

| isomer | energy |
|---|---|
| CS/C(C)=N/COC=O | 0.0 |
| CS/C(C)=N\COC=O | 1.1 ± 0.6 |
| C=NC(C)(OC=O)SC | 10.2 ± 0.6 |